Isomers by computed energy, kcal/mol (electronic energies, gas phase; best shapes found; ±0.6 kcal/mol)

NCO/C=C(\O)CC=O  0.0
C[C@@H]1O[C@H](OCN)C1=O  4.4
NCO[C@H]1O[C@H]2C[C@@]12O  31.8
NCOCOC1CC1=O  36.2